Computed reactant, transition state and product (gas phase, electronic energies; from a machine-learned potential, ±0.03 eV)

C[C@@H]1C(=O)OC=N[C@@H]1N → CC=C=O.N/C=N/C=O (retro-[4+2] cycloaddition)

Start (Å)
C 0.0 -1.6 -0.3
C 0.5 -0.2 -0.7
C 1.8 0.2 0.1
O 2.9 0.0 -0.4
O 1.6 0.6 1.4
C 0.3 0.9 1.8
N -0.7 1.0 1.1
C -0.6 0.9 -0.3
N -1.9 0.7 -0.9
H -0.8 -1.9 -0.8
H -0.2 -1.6 0.8
H 0.8 -2.3 -0.5
H 0.7 -0.2 -1.7
H 0.3 1.0 2.9
H -0.2 1.9 -0.7
H -1.8 0.5 -1.9
H -2.4 -0.0 -0.5

Saddle point (Å), 1.88 eV above the start
C 0.1 -1.9 -0.2
C 0.9 -0.8 -0.8
C 1.6 0.2 -0.3
O 2.3 1.1 -0.6
O 1.4 0.1 1.4
C 0.4 0.7 1.8
N -0.7 1.1 1.1
C -0.7 1.3 -0.2
N -1.8 1.1 -0.9
H -0.8 -2.1 -0.7
H -0.2 -1.6 0.9
H 0.7 -2.8 -0.1
H 1.0 -0.8 -1.9
H 0.3 0.9 2.9
H 0.1 1.8 -0.8
H -1.8 1.2 -1.9
H -2.6 0.7 -0.4

Product (Å), +1.04 eV from the start
C 0.8 -1.9 -0.6
C 0.6 -1.2 -1.9
C 0.9 0.1 -2.1
O 1.1 1.2 -2.2
O 0.9 -0.1 2.4
C -0.3 0.2 2.5
N -1.2 0.8 1.6
C -0.6 1.4 0.7
N -1.2 1.9 -0.4
H -0.2 -2.2 -0.2
H 1.2 -1.2 0.2
H 1.4 -2.8 -0.6
H 0.2 -1.7 -2.8
H -0.8 -0.1 3.5
H 0.5 1.5 0.6
H -0.7 2.3 -1.1
H -2.2 1.8 -0.4

Bond lengths, start to saddle to product (Å; atoms in order): C2–C8 1.54, 2.66, 3.80; C3–O5 1.38, 1.68, 4.45